Loss of hydrogen sulfide, calculated (gas phase, no zero-point energy; products apart; closed-shell steps only; machine-learned potential)

(reaction energy; kcal/mol)
NN1CCC1(S)S | NN1CCC1=S.S | 1.7 ± 0.5
CSC(O)(S)C1=CN1 | CSC(=O)C1=CN1.S | 0.3 ± 0.6
CCO/C(C)=N/CS | C=NC(=C)OCC.S | 29.7 ± 0.6
CC[C@@H](O)[C@H](S)OCCF | CC/C(O)=C\OCCF.S | 23.0 ± 0.7
CO[C@@H]([C@H](C)S)N(C)C | C=CC(OC)N(C)C.S | 22.8 ± 0.6
OCPS | OC=P.S | 28.7 ± 0.3